Lowest calculated barriers found (electronic energies, gas phase; reactants and products apart; machine-learned potential)

C=P(C)(C)C.FCCCCl

| product | barrier (kJ/mol) | reaction energy (kJ/mol) | kind |
|---|---|---|---|
| CP(C)(C)(C)C(Cl)CCF | 123 ± 3 | +4 ± 3 | addition |

[C-]#[N+]CS(C)(=O)=O

| product | barrier (kJ/mol) | reaction energy (kJ/mol) | kind |
|---|---|---|---|
| CS(=O)(=O)CC#N | 166 ± 2 | -100 ± 2 | [1,2] shift of a group |
| [C-]#[N+]C=S(C)(=O)O | 250 ± 2 | +174 ± 2 | [1,3] hydrogen shift |
| CS(=O)(=O)C1C=N1 | 255 ± 2 | +68 ± 2 |  |
| CS(=O)CN=C=O | 260 ± 2 | -90 ± 2 | [1,4] shift of a group |
| O=S1(=O)CC=NC1 | 267 ± 2 | -74 ± 2 |  |
| [C-]#[N+]CS(=C)(=O)O | 268 ± 2 | +188 ± 2 | [1,3] hydrogen shift |
| CS(=O)(=O)C1=NC1 | 286 ± 2 | +92 ± 2 |  |
| O=S=O.[CH2-][N+]#CC | 313 ± 2 | +94 ± 2 | loss of sulfur dioxide |

Nc1ccc(CC(S)Cl)cc1

| product | barrier (kJ/mol) | reaction energy (kJ/mol) | kind |
|---|---|---|---|
| Cl.Nc1ccc(CC=S)cc1 | 171 ± 3 | +68 ± 3 | loss of hydrogen chloride |
| Cl.Nc1ccc(/C=C/S)cc1 | 200 ± 3 | +61 ± 3 | loss of hydrogen chloride |
| NC1=C[C@H]2S[C@@H](Cl)C[C@@H]2C=C1 | 254 ± 4 | +80 ± 3 |  |
| NC1=CC[C@]2(C=C1)C[C@@H](Cl)S2 | 267 ± 9 | +123 ± 3 |  |
| Cc1ccc(N)cc1.S=CCl | 336 ± 3 | +96 ± 3 |  |
| N=C1C=CC(CC(S)Cl)=CC1 | 352 ± 3 | +120 ± 3 | hydrogen shift |
| N[C@@H]1C=C[C@@]2(C=C1)C[C@]2(S)Cl | 384 ± 4 | +194 ± 3 |  |
| N=C1C=CC(CC(S)Cl)C=C1 | 457 ± 3 | +120 ± 3 | [1,5] hydrogen shift |